Easiest reactions found, calculated (gas phase, no zero-point energy; reactants and products apart; from a machine-learned potential, ±0.03 eV)

{"reactant": "FC(F)=CCl.NC1(C=S)CC1", "reactions_ev": [{"product": "FC(F)(CCl)NC1(C=S)CC1", "barrier": 1.79, "reaction_energy": -1.53, "type": "addition"}, {"product": "FC(F)=CNC1(C(S)Cl)CC1", "barrier": 2.27, "reaction_energy": -0.72}]}

{"reactant": "CC(C)(F)[C@]1(C)COC[C@@H]1Cl", "reactions_ev": [{"product": "C=C(C)[C@]1(C)COC[C@@H]1Cl.F", "barrier": 2.38, "reaction_energy": 0.61, "type": "loss of hydrogen fluoride"}, {"product": "CC(C)(F)[C@]1(C)CO[C@H](Cl)C1", "barrier": 2.67, "reaction_energy": -0.37}, {"product": "C=C(Cl)C(C)(CO)C(C)(C)F", "barrier": 3.64, "reaction_energy": 0.41}]}